Calculated reactions, lowest barriers found (electronic energies, gas phase; relative to separate molecules; from a machine-learned potential, ±0.8 kcal/mol)

C=CNC(=C)Br.CC(O)/C=C/S
1. C=C(Br)N[C@H](C)[C@H](C=S)[C@@H](C)O; Ea = 16.2 kcal/mol   ΔE = -24.9 kcal/mol
2. C=C(Br)N[C@H](C)[C@H](C=S)[C@H](C)O; Ea = 17.3 kcal/mol   ΔE = -24.8 kcal/mol
3. C=C(Br)/N=C/C[C@H](CS)[C@H](C)O; Ea = 27.9 kcal/mol   ΔE = -30.6 kcal/mol
4. C=C/N=C(/Br)C[C@H](S)C[C@@H](C)O; Ea = 37.5 kcal/mol   ΔE = -27.3 kcal/mol
5. C=CN(C(=C)Br)[C@H](CS)[C@@H](C)O; Ea = 56.0 kcal/mol   ΔE = -16.7 kcal/mol